Lowest calculated barriers found (gas phase, electronic energies; closed-shell steps only; ±0.3 kcal/mol)

reactant: Cc1ccoc1O
product: CC(=C=O)/C=C\O
barrier: 64.7 kcal/mol
reaction energy: +18.5 kcal/mol

reactant: Cc1ccoc1O
product: C=C=C(C)C(=O)O
barrier: 73.1 kcal/mol
reaction energy: +6.5 kcal/mol

reactant: Cc1ccoc1O
product: CC1=CCOC1=O
barrier: 93.2 kcal/mol
reaction energy: -15.7 kcal/mol

reactant: Cc1ccoc1O
product: CC(=C=O)CC=O
barrier: 93.8 kcal/mol
reaction energy: +12.9 kcal/mol